Computed reactions, easiest found (gas phase, electronic energies; products apart; closed-shell steps only; from a machine-learned potential, ±0.5 kcal/mol)

**N#C/C=C\C(O)Cc1ccccc1**

| product | barrier (kcal/mol) | reaction energy (kcal/mol) | kind |
|---|---|---|---|
| N#C[C@@H]1[C@H]2[C@H]3C=C[C@@H]1C(=C3)C[C@@H]2O | 78 | 62 |  |

**OC(F)/C=C/CF**

| product | barrier (kcal/mol) | reaction energy (kcal/mol) | kind |
|---|---|---|---|
| F.O=C/C=C/CF | 42 | 8 | loss of hydrogen fluoride |
| O[C@@H]1[C@@H](F)[C@@H]1CF | 68 | 18 |  |
| F.OC=C=CCF | 70 | 33 | loss of hydrogen fluoride |
| C=C=CC(O)F.F | 77 | 23 | loss of hydrogen fluoride |
| C=C/C=C(/O)F.F | 82 | 9 | loss of hydrogen fluoride |

**C=CC(O)C(N)=O**

| product | barrier (kcal/mol) | reaction energy (kcal/mol) | kind |
|---|---|---|---|
| C=CC(O)C(=N)O | 49 | 14 | [1,3] hydrogen shift |
| C/C=C/O.N=C=O | 55 | 15 | loss of isocyanic acid |
| C=CC=O.N.[C-]#[O+] | 60 | 28 |  |
| C[C@@H]1O[C@H]1C(N)=O | 70 | 8 |  |
| C=C/C(O)=C(/N)O | 71 | 20 | [1,3] hydrogen shift |
| C#C.N/C(O)=C\O | 83 | 67 | loss of acetylene |
| C=C.NC(=O)C=O | 90 | 20 | loss of ethylene |